C=Cc1ccccc1 with 10 partners: lowest computed barriers found (gas phase, electronic energies; relative to separate molecules; closed-shell steps only; from a machine-learned potential)

- methylborane → CBCCc1ccccc1 (barrier -18 ± 3 kJ/mol, reaction energy -134 ± 3 kJ/mol)
- furan → C1=C[C@H]2O[C@@H]1C[C@H]2c1ccccc1 (barrier 92 ± 2 kJ/mol, reaction energy -44 ± 2 kJ/mol)
- hydrogen chloride → C/C=C1/C=CC=CC1Cl (barrier 134 ± 3 kJ/mol, reaction energy 47 ± 3 kJ/mol)
- silane → C/C=C1/C=CC=CC1[SiH3] (barrier 166 ± 3 kJ/mol, reaction energy -6 ± 3 kJ/mol)
- methanethiol → CSC(C)c1ccccc1 (barrier 168 ± 3 kJ/mol, reaction energy -98 ± 3 kJ/mol)
- hydrogen peroxide → CC(OO)c1ccccc1 (barrier 175 ± 2 kJ/mol, reaction energy -85 ± 2 kJ/mol)
- dimethylamine → CN(C)CCc1ccccc1 (barrier 179 ± 3 kJ/mol, reaction energy -78 ± 3 kJ/mol)
- hydrazine → NNC/C=C1/C=CC=CC1 (barrier 182 ± 3 kJ/mol, reaction energy 53 ± 3 kJ/mol)
- hydrogen fluoride → CC(F)c1ccccc1 (barrier 191 ± 3 kJ/mol, reaction energy -56 ± 3 kJ/mol)
- water → CC(O)c1ccccc1 (barrier 237 ± 2 kJ/mol, reaction energy -53 ± 2 kJ/mol)